Easiest reactions found, calculated (gas phase, no zero-point energy; reactants and products apart; closed-shell steps only)

reaction, reaction energy, barrier (kcal/mol)
FN1N2NN12.NCOC=C=O -> NCOC1C(=O)NN2N(F)N12 | -84.7 ± 0.8 | 36.5 ± 2.2
FN1N2NN12.NCOC=C=O -> NCOC(C(=O)F)N1N2NN21 | -80.6 ± 0.8 | 42.8 ± 2.2
CC1(P)OCC2=C1S2 -> CC1=C(P)C(=S)CO1 | -77.9 ± 0.6 | 9.8 ± 0.6
CC1(P)OCC2=C1S2 -> P[C@@]12C[C@@H](CO1)C2=S | -39.0 ± 0.6 | 35.3 ± 0.6
CCCOC(Cl)SCO -> C=O.CCCOC(S)Cl | 21.4 ± 0.6 | 54.6 ± 0.6
CCCOC(Cl)SCO -> CCCCl.O=CSCO | -2.0 ± 0.6 | 63.4 ± 0.6
O=C1CC=C1Cl.OC/C(O)=C\Cl -> O=C(CO)[C@@H](Cl)[C@@]1(Cl)CCC1=O | -35.6 ± 0.8 | 26.6 ± 0.8
C=NC(S)/N=C1\CO1 -> C=N/C=N/C(=O)CS | -39.9 ± 0.6 | 11.7 ± 0.6
C=NC(S)/N=C1\CO1 -> C=[N+]1CC([O-])=NC1S | -20.2 ± 0.6 | 16.1 ± 0.6
C=NC(S)/N=C1\CO1 -> C=N/C(S)=N/C(C)=O | -48.3 ± 0.6 | 33.5 ± 0.6
C=NC(S)/N=C1\CO1 -> C=NC([S-])/[NH+]=C1\CO1 | 22.5 ± 0.6 | 34.3 ± 0.6
C=NC(S)/N=C1\CO1 -> C=N/C(S)=N\C(C)=O | -46.8 ± 0.6 | 35.5 ± 0.6
C=NC(S)/N=C1\CO1 -> C=O.[C-]#[N+]C(S)N=C | 7.3 ± 0.6 | 35.6 ± 0.6
C=NC(S)/N=C1\CO1 -> C#N.S/C=N/C1CO1 | -6.6 ± 0.6 | 44.9 ± 0.6
C[C@@H](CO)[C@](N)(Cl)ON -> CC(CO)C(=N)ON.Cl | 10.3 ± 0.6 | 22.5 ± 0.6
C[C@@H](CO)[C@](N)(Cl)ON -> CC(CO)C(=N)Cl.NO | 14.5 ± 0.6 | 58.2 ± 0.6
C[C@@H](CO)[C@](N)(Cl)ON -> C=C(C)C(N)(Cl)ON.O | 13.9 ± 0.6 | 73.8 ± 0.6
C[C@@H](CO)[C@](N)(Cl)ON -> C=O.CCC(N)(Cl)ON | 19.2 ± 0.6 | 96.8 ± 0.7
C/C(S)=C/CC=S -> CC(=S)[C@@H]1C[C@@H]1S | 4.7 ± 0.5 | 17.1 ± 0.5
C/C(S)=C/CC=S -> CC1=CCC(S)S1 | -17.6 ± 0.5 | 24.4 ± 0.5
C/C(S)=C/CC=S -> CC(=[SH+])/C=C\C[S-] | 34.6 ± 2.1 | 48.4 ± 0.5
C/C(S)=C/CC=S -> C=C(S)[C@@H]1C[C@H]1S | 9.2 ± 0.5 | 49.7 ± 0.5
C/C=C(\N)C/C=C(\S)CN -> C/C=C(\N)CC(C=S)CN | 2.8 ± 0.7 | 55.7 ± 2.1